Loss of methane, calculated (electronic energies, gas phase; products apart; closed-shell steps only; from a machine-learned potential)

(barrier, reaction energy; kJ/mol)
B/C(CCC)=C(\C)O → BC(=C=O)CCC.C: 357 ± 2, 30 ± 2
C[C@H]1C=C[C@H](N)/C1=C/O → C.NC1C=CC=C1C=O: 272 ± 3, 28 ± 3
CC(O)C(=C=O)C1=CC1 → C.O=C=C(C=O)C1=CC1: 364 ± 2, 34 ± 2
CC(C)=C=CN → C.CC#CC=N: 348 ± 2, 69 ± 2
CC[C@]1(C)NS[C@@H](O)[C@@H]1N → C.CCC1=NS[C@@H](O)[C@@H]1N: 400 ± 3, 30 ± 3
CC[SiH2]C(C)(O)OCN → C.CC[SiH2]C(=O)OCN: 325 ± 3, -32 ± 3
CP1C=CCSC1 → C.C1=CSCP=C1: 292 ± 2, 67 ± 2
C=C/C(=C\CC)CC → C.C=C=C(C=C)CC: 352 ± 8, 127 ± 1
CC(C)=C1OCCC1(C)C → C.C=C=C1OCCC1(C)C: 451 ± 9, 150 ± 2
C=CC(C)(C)[SiH](C)O → C.C=CC(C)(C)[SiH]=O: 281 ± 2, 174 ± 2
CS/C(=C\S)CCS → C.S=CC(=S)CCS: 245 ± 2, 67 ± 2
CC/C(CNC)=C(/C)O → C.CCC(=C=O)CNC: 372 ± 3, 65 ± 3